Isomers by computed energy, kJ/mol (gas phase, no zero-point energy; best shapes found; ±3 kJ/mol)

| isomer | energy |
|---|---|
| CSCSSCCC(=O)O | 0 |
| CSSCSCCC(=O)O | 5 |
| CSCSCSCC(=O)O | 32 |
| CSCSSCC=C(O)O | 91 |

| isomer | energy |
|---|---|
| C[C@@H]1C[C@@H](C)[C@](O)(CO)C1 | 0 |
| C=CC(O)(CO)CC(C)C | 74 |
| CC(C)C[C@@]1(O)CO[C@H]1C | 103 |